Calculated barriers (gas phase, no zero-point energy; ±0.7 kcal/mol)

**CCB(C#N)C(=S)COC**

| product | barrier (kcal/mol) | kind |
|---|---|---|
| CC[B-](C#N)(C#[S+])COC | 32.2 | [1,2] shift of a group |
| CCB(C#N)/C(S)=C\OC | 54.3 | [1,3] hydrogen shift |